Calculated reactions, lowest barriers found (electronic energies, gas phase; ±3 kJ/mol)

{"reactant": "C=C=N[C@@H]1C(N)=N[C@@H]1CO", "reactions_kj_mol": [{"product": "C=C=N/C=C(N)/N=C\\CO", "barrier": 128, "reaction_energy": 4, "type": "ring opening"}, {"product": "C=C=NCC(CO)N=C=N", "barrier": 384, "reaction_energy": -15}]}